Lowest calculated barriers found (gas phase, electronic energies; reactants and products apart; ±0.8 kcal/mol)

Start: N=Nc1nc(=N)o[nH]1.O=C(O)CS
- N=Nc1noc(N)n1.O=C(O)CS: barrier 9 kcal/mol, reaction energy -23 kcal/mol

Start: C=C(/C=C(/N)NSCC)[SiH2]O
- CCS/N=C(N)/C=C(\C)[SiH2]O: barrier 25 kcal/mol, reaction energy -10 kcal/mol  ([1,5] hydrogen shift)
- C=C(CC(=N)N)[SiH2]O.CC=S: barrier 42 kcal/mol, reaction energy +5 kcal/mol

Start: N#C/C=C1\C=CS1
- N#CC=C=CC=S: barrier 32 kcal/mol, reaction energy +10 kcal/mol  (ring opening)